Calculated relative energies of isomers, kJ/mol (electronic energies, gas phase; best shapes found; from a machine-learned potential, ±2 kJ/mol)

isomer,energy
CC1=C(Cl)CC(C)N1C,0
CCN(C)C(C)=C=CCl,144
C#CC(C)(Cl)N(C)CC,157
CC[N+]1(C)C=[C-]C1(C)Cl,368

isomer,energy
Cc1ccnc(C)c1,0
C=C1C=C(C)C=CN1,92
CC1=CC=N[C@@H]2C[C@H]12,153
CC1=C=CN=C(C)C1,308